Computed barriers and reaction energies (gas phase, electronic energies; relative to separate molecules)

F[B:3](F)F.O=C=CCCC(=[O:1])[OH:2]>>O=C=CCC/C([OH:1])=[O+:2]/[B-:3](F)(F)F
broken O2-H4; formed O1-H4, O2-B3
energy change -58 ± 4 kJ/mol; barrier 116 ± 4 kJ/mol

F[B:6](F)F.O[C:4](C[CH2:1]C=[C:2]=[O:3])=[O:5]>>O[CH:4]1C[CH:1]=C[C:2]([O:3][B-:6](F)(F)F)=[O+:5]1
broken C1-H7; formed C2-O5, O3-B6, C4-H7
energy change -65 ± 4 kJ/mol; barrier 210 ± 4 kJ/mol

F[B:6](F)F.O[C:4](C[CH2:1]C=[C:2]=[O:3])=[O:5]>>O[C:4]1([OH:5])C[CH:1]=C/[C:2]1=[O+:3]\[B-:6](F)(F)F
broken C1-H7; formed C2-C4, O3-B6, O5-H7
energy change -43 ± 4 kJ/mol; barrier 326 ± 9 kJ/mol

O=C(F)/C=[N:4]\[CH3:3].O=CO[CH:2]=[O:1]>>O=CO[CH:2]([OH:1])[N+:4](/C=C(/[O-])F)=[CH2:3]
broken C3-H5; formed O1-H5, C2-N4
energy change +46 ± 3 kJ/mol; barrier 165 ± 3 kJ/mol